Isomers by computed energy, kJ/mol (electronic energies, gas phase; best shapes found)

C/C=N/CCC(N)=O  0
CC(=O)NCCC=N  5 ± 2
CC1NCCC(=N)O1  34 ± 2
CC(O)NCCC#N  46 ± 2
CC1NCC=C(N)O1  60 ± 2
C=COC(=N)CCN  118 ± 2
CC(O)NCC=C=N  164 ± 2
CC1[NH2+]CC=C([NH-])O1  274 ± 2

---

C=NC(CCF)C(F)F  0
C/N=C(/CCF)C(F)F  9 ± 3
CN/C(=C\CF)C(F)F  19 ± 3

---

C/C(CCl)=[NH+]\CO  0
ClCC1COC[NH2+]1  22 ± 2
COC/[NH+]=C/CCl  71 ± 2
C[OH+]C/N=C/CCl  188 ± 2

---

CN/C(=C/C(=O)O)CCl  0
C/N=C(\CCl)CC(=O)O  26 ± 3
CN1/C(=C/Cl)CC1(O)O  137 ± 3

---

CC(NCN)C(N)=O  0
CC(NCN)C(=N)O  47 ± 2
C/C(NCN)=C(/N)O  99 ± 2

---

C/N=C(\CCO)C(N)=O  0
C/N=C1\CCOC1(N)O  46 ± 3
C/N=C(\CCO)C(=N)O  68 ± 3

---

C=CCOCC(=C)C(C)=O  0
C=C1COC[C@@]12CO[C@@H]2C  19 ± 2
C=CCOCC1=C(C)OC1  105 ± 2
C=C=C(CO)COCC=C  117 ± 2

---

CC(C)=C(N)C(F)=S  0
C=C(C)/C(N)=C(/F)S  45 ± 2
CC1=C(N)C(F)(S)C1  47 ± 2

---

C/C(O)=C1\C(=S)C[C@@H](C)[C@H]1O  0
C/C(O)=C1\C(=S)CCCC1O  15 ± 3
C=C1S[C@@H](C)[C@H](O)/C1=C(/C)O  30 ± 3
C=C(S)[C@@]1(C(C)=O)[C@H](C)[C@@H]1O  104 ± 3
C=CC(O)/C(C(=C)S)=C(/C)O  128 ± 3

---

C=CC1(CC)COON1C=O  0
C=CC(CC)(C[O-])[N+](=O)C=O  39 ± 9
CC/C1=C/CO/C=N/OOC1  125 ± 3
C=C=C(CC)COO/N=C/O  127 ± 3